Computed activation energies (electronic energies, gas phase; relative to separate molecules; closed-shell steps only)

From CP(C)C[SiH2]CN

| product | barrier (kcal/mol) | kind |
|---|---|---|
| C[SiH](N)CP(C)C | 71.6 ± 0.5 |  |
| CP(C)C[SiH]1CN1.[H][H] | 76.0 ± 0.5 | loss of hydrogen |
| C1N[SiH2]1.CP(C)C | 81.9 ± 0.5 |  |
| C.CP1C[SiH2]CN1 | 87.2 ± 0.5 | loss of methane |


From C[C@@H](O)[Si@@H](O)C=O

| product | barrier (kcal/mol) | kind |
|---|---|---|
| C[C@H]1O[C@H](O)[Si@@H]1O | 46.5 ± 0.5 |  |
| C[C@@H](O)[Si@H]1O[C@H]1O | 50.7 ± 0.5 |  |
| C[C@H]1O[Si@]1(O)C=O.[H][H] | 56.4 ± 0.5 | loss of hydrogen |
| CC(O)C=O.[OH+]=[SiH-] | 58.0 ± 0.5 |  |
| C=O.C[C@H]1O[Si@@H]1O | 62.8 ± 0.5 | loss of formaldehyde |
| CC(O)/[Si](O)=C\O | 63.1 ± 0.5 | [1,3] hydrogen shift |


From C=C=CF.Cl

| product | barrier (kcal/mol) | kind |
|---|---|---|
| C=CC(F)Cl | 30.7 ± 0.3 | addition |
| C=C(Cl)CF | 46.6 ± 0.3 | addition |
| C=C=CCl.F | 52.2 ± 0.3 |  |


From CS/C(C#N)=N\S

| product | barrier (kcal/mol) | kind |
|---|---|---|
| CS/C(C#N)=[NH+]\[S-] | 47.8 ± 0.5 | [1,2] hydrogen shift |
| CS/N=C(\S)C#N | 66.7 ± 0.5 |  |
| C.N#CC(=S)N=S | 67.8 ± 0.6 | loss of methane |


From BC.C=C=CF

| product | barrier (kcal/mol) | kind |
|---|---|---|
| BC(=C)C(C)F | 12.7 ± 0.4 |  |
| BC(F)C(=C)C | 16.1 ± 0.4 |  |
| C=C=C(F)BC.[H][H] | 18.7 ± 0.4 |  |
| C=C=C.CBF | 34.5 ± 0.4 |  |


From C#CCB(C)O.COCC(O)=S

| product | barrier (kcal/mol) | kind |
|---|---|---|
| COCC(O)SC=C=CB(C)O | 37.7 ± 0.8 | addition |
| C=C(CCOCC(O)=S)B(C)O | 80.5 ± 2.2 |  |